Isomers, calculated energies in kcal/mol (gas phase, electronic energies; best shapes found; machine-learned potential, ±0.5 kcal/mol)

C=C=C(C)/C=N/C  0
C=N/C=C1\CC1C  10
C/N=C/C1=C(C)C1  19
C=C1C/C1=C/NC  19
CN/C=C1C=C\1C  33

---

O=CC(=O)[C@@]1(F)C(=O)O[C@H]1O  0
O=CC(=O)[C@@]1([C@@H](O)F)OC1=O  13
O=CC(=O)/C(=C\O)C(=O)OF  62
O=C/C(O)=C(/C=O)C(=O)OF  63